Calculated reaction energies (gas phase, electronic energies; products apart; closed-shell steps only; machine-learned potential, ±0.6 kcal/mol)

CC(=O)NCC(=O)OC(=O)C[SiH3]

| product | reaction energy (kcal/mol) | kind |
|---|---|---|
| CC(=O)NCC(=O)O.O=C=C[SiH3] | 17.1 |  |
| C=C1NCC(O)(OC(=O)C[SiH3])O1 | 23.2 |  |
| C.O=C=NCC(=O)OC(=O)C[SiH3] | 18.8 | loss of methane |

CC(=O)OCC(=O)OC(=O)CCCO

| product | reaction energy (kcal/mol) | kind |
|---|---|---|
| CC(=O)OCC(=O)O/C(O)=C/CCO | 17.0 | [1,3] hydrogen shift |
| CC(=O)OCC(=O)O[C@@H]1CC[C@H](O)O1 | -2.8 |  |

C=C=C1NCC(C)N1

| product | reaction energy (kcal/mol) | kind |
|---|---|---|
| C=CC1=NC(C)CN1 | -29.9 | [1,3] hydrogen shift |
| C=CCNC(=N)C=C | -13.0 |  |
| C=C=C=NCC(C)N | 17.6 |  |
| C=C[C-]1NCC(C)=[NH+]1 | 13.7 | [1,4] hydrogen shift |
| C=C=C(N)NCC=C | 12.6 |  |

COc1ccc(CC(=O)OC(C)=O)cc1

| product | reaction energy (kcal/mol) | kind |
|---|---|---|
| C=C=O.COc1ccc(CC(=O)O)cc1 | 26.5 | loss of ketene |
| C=C(O)OC(=O)Cc1ccc(OC)cc1 | 21.4 | [1,3] hydrogen shift |
| C=O.CC(=O)OC(=O)Cc1ccccc1 | 12.4 | loss of formaldehyde |

O=C(CCl)OC(=O)CCF

| product | reaction energy (kcal/mol) | kind |
|---|---|---|
| O=C(O)CCF.O=C=CCl | 29.4 |  |
| O=C(O)CCl.O=C=CCF | 24.9 |  |
| C=CC(=O)OC(=O)CCl.F | 12.1 | loss of hydrogen fluoride |
| O=C(CCl)O/C(O)=C/CF | 17.2 | [1,3] hydrogen shift |

C/N=C(\C)N[C@@H](C)[C@H](C)ON

| product | reaction energy (kcal/mol) | kind |
|---|---|---|
| CN/C(C)=N/[C@@H](C)[C@H](C)ON | -1.7 | [1,3] hydrogen shift |
| CN[C@@]1(C)NO[C@@H](C)[C@H](C)N1 | -6.5 |  |
| C=CC(C)N/C(C)=N/C.NO | 19.6 |  |
| C.C/N=C(\C)N/C(C)=C\ON | 20.8 | loss of methane |

O[C@@]1(Cl)CCSC[C@H]1Cl

| product | reaction energy (kcal/mol) | kind |
|---|---|---|
| Cl.O=C1CCSCC1Cl | 13.6 | loss of hydrogen chloride |
| O=C(Cl)CCSCCCl | 8.9 |  |
| CCSCC(Cl)C(=O)Cl | 11.8 |  |

CC1=C(S)CNC1=S

| product | reaction energy (kcal/mol) | kind |
|---|---|---|
| CC1=C(S)CN=C1S | 10.8 | [1,3] hydrogen shift |
| CC1=C([S-])[NH+]=CC1S | 33.5 | [1,2] hydrogen shift |
| C=[NH+]/C([S-])=C(/C)C=S | 50.8 |  |
| C/C=C(\S)CN=C=S | 18.8 |  |